Calculated reaction energies (gas phase, no zero-point energy; products apart; closed-shell steps only; from a machine-learned potential)

reactant: CC(=O)NCC(N)(C#N)N(C)C
product: C/C(O)=N\CC(N)(C#N)N(C)C
reaction energy: 57 ± 4 kJ/mol

reactant: CC(=O)NCC(N)(C#N)N(C)C
product: CC(=O)NCC(=N)C#N.CNC
reaction energy: 85 ± 4 kJ/mol

reactant: CC(=O)NCC(N)(C#N)N(C)C
product: C=NC(C)=O.CN(C)C(N)=C=N
reaction energy: 263 ± 4 kJ/mol

reactant: CC(=O)NCC(N)(C#N)N(C)C
product: C.CN(C)C(N)(C#N)CN=C=O
reaction energy: 81 ± 4 kJ/mol

reactant: CC(=O)NCC(N)(C#N)N(C)C
product: C=NC(C)=O.CN(C)C(N)C#N
reaction energy: 147 ± 4 kJ/mol

---

reactant: C=CC(C)(N)C#N
product: C=CC(C)=N.[C-]#[NH+]
reaction energy: 144 ± 2 kJ/mol

reactant: C=CC(C)(N)C#N
product: C=[C-]C(C)([NH3+])C#N
reaction energy: 298 ± 2 kJ/mol

reactant: C=CC(C)(N)C#N
product: C=CC(=C)C#N.N
reaction energy: 52 ± 2 kJ/mol

reactant: C=CC(C)(N)C#N
product: C=C.CC(=N)C#N
reaction energy: 90 ± 2 kJ/mol

reactant: C=CC(C)(N)C#N
product: C[C@@H]1N[C@@]1(C)C#N
reaction energy: 32 ± 2 kJ/mol

reactant: C=CC(C)(N)C#N
product: C#C.CC(N)=C=N
reaction energy: 283 ± 2 kJ/mol

---

reactant: CP(C)CC(N)(C#N)S(C)(=O)=O
product: CP(C)CC(=N)C#N.CS(=O)O
reaction energy: 87 ± 4 kJ/mol

reactant: CP(C)CC(N)(C#N)S(C)(=O)=O
product: C=S(=O)(O)C(N)(C#N)CP(C)C
reaction energy: 189 ± 4 kJ/mol

reactant: CP(C)CC(N)(C#N)S(C)(=O)=O
product: C[NH2+]C(C#N)(CP(C)C)S(=O)[O-]
reaction energy: 56 ± 4 kJ/mol

reactant: CP(C)CC(N)(C#N)S(C)(=O)=O
product: CP1CC(=N)C(N)(S(C)(=O)=O)C1
reaction energy: -29 ± 4 kJ/mol

---

reactant: N#CC(N)CCN
product: N=CCCN.[C-]#[NH+]
reaction energy: 160 ± 2 kJ/mol

reactant: N#CC(N)CCN
product: N#C[C-](N)CC[NH3+]
reaction energy: 227 ± 2 kJ/mol

reactant: N#CC(N)CCN
product: N=C1NCCC1N
reaction energy: -32 ± 2 kJ/mol

reactant: N#CC(N)CCN
product: C=CN.N=C=CN
reaction energy: 209 ± 2 kJ/mol

---

reactant: N#CC(N)CO
product: C=O.N=C=CN
reaction energy: 212 ± 2 kJ/mol

reactant: N#CC(N)CO
product: C=C(N)C#N.O
reaction energy: 36 ± 2 kJ/mol

reactant: N#CC(N)CO
product: CO.N#CC=N
reaction energy: 116 ± 2 kJ/mol

reactant: N#CC(N)CO
product: N=C1OCC1N
reaction energy: 57 ± 2 kJ/mol

reactant: N#CC(N)CO
product: N#CC(N)C=O.[H][H]
reaction energy: 127 ± 2 kJ/mol

---

reactant: N#CC(N)(S)CCl
product: N#CC([NH3+])([S-])CCl
reaction energy: 76 ± 2 kJ/mol

reactant: N#CC(N)(S)CCl
product: N#CC(N)(Cl)CS
reaction energy: -4 ± 2 kJ/mol

reactant: N#CC(N)(S)CCl
product: N#CC(S)(Cl)CN
reaction energy: 17 ± 2 kJ/mol

reactant: N#CC(N)(S)CCl
product: N=C1SC1(N)CCl
reaction energy: 54 ± 2 kJ/mol